Easiest reactions found, calculated (electronic energies, gas phase; reactants and products apart; closed-shell steps only)

product, barrier, reaction energy (eV)

Reactions of C=C1COCN1SCOC
C=C(C)N(C=O)SCOC	3.39 ± 0.09	-0.75 ± 0.03
C=C1COCN1SC.C=O	3.49 ± 0.03	0.43 ± 0.03
C=C(C=O)N(C)SCOC	3.53 ± 0.09	0.03 ± 0.03
C=C1[CH-]OC[NH+]1SCOC	4.12 ± 0.03	3.08 ± 0.03
Reactions of NC(N)OC1CCNO1
N=CN.OC1CCNO1	1.53 ± 0.03	0.42 ± 0.03
NCCC(=O)OC(N)N	2.69 ± 0.09	-2.14 ± 0.03
NC(N)=O.NCCC=O	2.94 ± 0.09	-1.92 ± 0.03
N=CCC(O)OC(N)N	3.12 ± 0.09	-1.21 ± 0.03
Reactions of CC(CF)N=S.O=NSC1=NC1
C/C(CF)=N\SN1CC1SN=O	0.63 ± 0.09	-1.74 ± 0.09
CC(CF)NSN1C=C1SN=O	0.85 ± 0.09	0.06 ± 0.09
Reactions of FC(Br)=C=C1CCSCC1
Br.FC#CC1=CCSCC1	2.35 ± 0.03	1.30 ± 0.03
BrC#CC1=CCSCC1.F	3.05 ± 0.03	0.53 ± 0.03
C=CC(=C=C(F)Br)CCS	3.21 ± 0.03	0.80 ± 0.03
F/C(Br)=C\[C@@]12CCS[C@@H]1C2	3.23 ± 0.09	-0.26 ± 0.03
CCC(=C=C(F)Br)CC=S	3.46 ± 0.09	0.81 ± 0.03
CC1SCCC1=C=C(F)Br	4.11 ± 0.09	0.08 ± 0.03
Reactions of CC(=C=O)C1=C(C)SCPC1
C=C1SCPC/C1=C(\C)C=O	1.40 ± 0.04	-0.08 ± 0.03
C=PCC(C(C)=S)C(C)=C=O	2.36 ± 0.03	0.88 ± 0.03
C=C1SCPC[C@@]12C(=O)[C@@H]2C	2.81 ± 0.04	0.94 ± 0.03
Reactions of CC[C@@H](C)[C@H](Br)[Si@H](C)OC
CC[C@@H](C)C[Si@](C)(Br)OC	2.13 ± 0.03	-1.71 ± 0.03
C.CC[C@@H](C)[C@H](Br)[Si](C)=O	3.80 ± 0.03	0.74 ± 0.03
C.CCC(C)/C(Br)=[SiH]/OC	3.93 ± 0.03	2.29 ± 0.03
CC(C)[C@@H](C)[C@H](Br)[Si@H](C)O	4.26 ± 0.03	-0.62 ± 0.03
Reactions of CCCOCP(C)Cl
CCCO/C=P\C.Cl	2.64 ± 0.02	1.46 ± 0.02
CCCO/C=P/C.Cl	2.75 ± 0.02	1.42 ± 0.02
C=PCOCCC.Cl	2.75 ± 0.02	1.80 ± 0.02
C=CC.CP(Cl)CO	3.03 ± 0.02	0.69 ± 0.02
C=P(C)(Cl)OCCC	3.06 ± 0.03	-0.07 ± 0.02
COCC(C)P(C)Cl	4.03 ± 0.03	-0.03 ± 0.02
Reactions of C=CSC(C)(C)CO
C=C(C)CO.CC=S	2.03 ± 0.02	0.99 ± 0.02
CC(C)=CO.CC=S	2.07 ± 0.02	0.80 ± 0.02
CC1OCC(C)(C)S1	2.40 ± 0.02	-0.62 ± 0.03
CC1(C)COCCS1	2.82 ± 0.02	-0.53 ± 0.02
CC(C)(CO)CC=S	3.01 ± 0.09	-0.04 ± 0.02
C=CSC(C)C.C=O	4.00 ± 0.02	0.94 ± 0.02
Reactions of CC(C)(N)N1CCCS1
C1CNSC1.CC(C)=N	2.44 ± 0.03	0.60 ± 0.03
C1CNSC1.C=C(C)N	2.69 ± 0.03	0.76 ± 0.03
C=CCSNC(C)(C)N	3.22 ± 0.03	0.45 ± 0.03
CC(N)CN1CCCS1	4.08 ± 0.03	0.32 ± 0.03
Reactions of C=NC(O)CN[SiH3]
C=NC(CN)O[SiH3]	1.52 ± 0.02	-0.37 ± 0.02
C=NC1CN[SiH2]O1.[H][H]	1.61 ± 0.02	-0.39 ± 0.02
CN1[SiH2]NCC1O	1.84 ± 0.02	-1.36 ± 0.02
C=N.O=CCN[SiH3]	2.13 ± 0.02	0.78 ± 0.02
C/N=C/O.C=N[SiH3]	2.26 ± 0.02	0.80 ± 0.02
OC1CN([SiH3])CN1	2.44 ± 0.02	-0.25 ± 0.02
C/N=C\O.C=N[SiH3]	2.52 ± 0.02	0.96 ± 0.02
Reactions of C=C(O)C(=O)PCCl
C=C(O)/C(O)=P\CCl	2.11 ± 0.03	0.55 ± 0.02
C=PC(=O)C(=C)O.Cl	2.36 ± 0.02	0.68 ± 0.02
C=C(O)C(=O)[PH](=C)Cl	2.46 ± 0.02	0.60 ± 0.02
C=C(O)C(=O)P(C)Cl	2.58 ± 0.02	-0.97 ± 0.02
CC(O)=C=O.P=CCl	2.66 ± 0.02	1.98 ± 0.02
CC(=O)C(=O)PCCl	2.92 ± 0.02	-0.26 ± 0.02
O=C1C(O)CP1CCl	2.93 ± 0.09	0.09 ± 0.02
C=C=O.O=CPCCl	4.55 ± 0.02	1.12 ± 0.02
Reactions of N=C1NOCS1.N=Cc1conc1S
N=C1SCON1C(N)c1conc1S	1.23 ± 0.04	-0.78 ± 0.04
SC1=NO[C@@H]2N[C@]3(NC=C12)NOCS3	1.84 ± 0.04	-0.14 ± 0.04